Calculated barriers (gas phase, no zero-point energy; ±0.02 eV)

reaction, barrier (eV)
CC(C)/C(=C/O)CCl >> C=C(C=O)C(C)C.Cl  0.97
CC(C)/C(=C/O)CCl >> CC(C)C(C=O)CCl  2.89